Calculated reaction energies (electronic energies, gas phase; reactants and products apart; closed-shell steps only; from a machine-learned potential, ±2 kJ/mol)

# CC[C@@H](C)[C@H](Cl)OC
→ CC/C(C)=C\OC.Cl: energy change 86 kJ/mol
→ CC[C@H](Cl)[C@@H](C)OC: energy change 11 kJ/mol
→ CCC(C)C=O.CCl: energy change 36 kJ/mol

# CCO/C=C/N.ONC1CCO1
→ CCOCC=N.OCC/C=N/O: energy change -83 kJ/mol

# C=C(CN)/N=N/C
→ CN1CC(CN)=N1: energy change 34 kJ/mol
→ C=C=NNC.C=N: energy change 151 kJ/mol
→ C=N/N=C(\C)CN: energy change -35 kJ/mol
→ C=NNC(=C)CN: energy change -8 kJ/mol

# CC1N=C(O)CC1=O
→ CC1NC(=O)CC1=O: energy change -44 kJ/mol
→ C=C(O)/N=C(/C)C=O: energy change 133 kJ/mol
→ C=C(O)/N=C\C(C)=O: energy change 136 kJ/mol
→ CC1N=C(O)C=C1O: energy change 28 kJ/mol
→ CC1=C(O)CC(O)=N1: energy change 49 kJ/mol
→ C/C=N\C(O)=C/C=O: energy change 109 kJ/mol
→ CC(=O)C(C)N=C=O: energy change -3 kJ/mol

# CC1=[PH]2N3CCC132.NCOC1CC1
→ C[C@@]1(NCOC2CC2)PN2CC[C@H]21: energy change -91 kJ/mol

# CC1=C2ON[C@@](Cl)(O1)O[C@@H]2C
→ CC(=O)C(=O)C(C)OC(=N)Cl: energy change -446 kJ/mol